Calculated reactions, lowest barriers found (gas phase, no zero-point energy; reactants and products apart)

reaction, barrier, reaction energy (eV)
C1[SiH2]P1.CN/N=C(\C)N -> CN/N=C(\C)N[SiH2]CP | 0.70 ± 0.03 | -1.77 ± 0.03
C#CC(=O)C(C)(O)CS -> C#C[C@@]1(O)SC[C@@]1(C)O | 1.92 ± 0.03 | 0.38 ± 0.03
C#CC(=O)C(C)(O)CS -> CC1(O)CSC=C=C1O | 2.02 ± 0.03 | 0.24 ± 0.03
C#CC(=O)C(C)(O)CS -> C=C1SCC(C)(O)C1=O | 2.28 ± 0.09 | -1.61 ± 0.03
C#CC(=O)C(C)(O)CS -> C#CC(=O)/C(C)=C/S.O | 3.00 ± 0.03 | 0.43 ± 0.03
C#CC(=O)C(C)(O)CS -> CC1(CS)OC=CC1=O | 3.30 ± 0.03 | -1.54 ± 0.03
C#CC(=O)C(C)(O)CS -> C=C1OC(C)(CS)C1=O | 3.31 ± 0.03 | -0.45 ± 0.03
C#CC(=O)C(C)(O)CS -> C#C[C@@H]1O[C@]1(C)O.C=S | 3.86 ± 0.03 | 1.96 ± 0.03
BC(=C=C(C)C(S)C=N)CF -> B/C(=C/C(C)=C/S)CF.C#N | 1.72 ± 0.03 | -0.16 ± 0.03
BC(=C=C(C)C(S)C=N)CF -> B[C@@H](CF)C1=C(C)[C@@H](C=N)S1 | 2.55 ± 0.04 | -0.53 ± 0.04
C1OP[C@@H]2O[C@H]12.C=C(CC)NS -> CC[C@]1(NS)C[C@@H]1POCC=O | 2.30 ± 0.04 | -0.63 ± 0.04